Partners for C1=CCCC1: lowest computed barriers found (gas phase, electronic energies; relative to separate molecules; closed-shell steps only)

- methylamine → CNC1CCCC1 (barrier 55.1 ± 0.5 kcal/mol, reaction energy -17.5 ± 0.5 kcal/mol)
- hydroxyborane → OBC1CCCC1 (barrier 11.7 ± 0.5 kcal/mol, reaction energy -30.1 ± 0.5 kcal/mol)
- hydrazoic acid → [N-]=[N+]=NC1CCCC1 (barrier 22.3 ± 0.6 kcal/mol, reaction energy -18.7 ± 0.6 kcal/mol)
- 1,3-butadiene → C1=CC[C@@H]2CCC[C@@H]2C1 (barrier 23.3 ± 0.4 kcal/mol, reaction energy -41.0 ± 0.4 kcal/mol)
- aniline → N[C@@]12C=C[C@@H](C=C1)[C@H]1CCC[C@H]12 (barrier 36.6 ± 0.8 kcal/mol, reaction energy 4.6 ± 0.8 kcal/mol)
- methyl azide → CN1N=N[C@H]2CCC[C@H]21 (barrier 17.7 ± 0.6 kcal/mol, reaction energy -30.9 ± 0.6 kcal/mol)
- formonitrile oxide → C1=NO[C@H]2CCC[C@@H]12 (barrier 14.3 ± 0.6 kcal/mol, reaction energy -46.7 ± 0.6 kcal/mol)
- phosphoric acid → O=P(O)(O)OC1CCCC1 (barrier 24.7 ± 0.7 kcal/mol, reaction energy -15.4 ± 0.7 kcal/mol)
- nitric acid → ON1O[C@@H]2CCC[C@@H]2O1 (barrier 24.5 ± 0.6 kcal/mol, reaction energy -14.6 ± 0.7 kcal/mol)
- methyl vinyl ether → COCCC1C=CCC1 (barrier 45.4 ± 0.4 kcal/mol, reaction energy -20.7 ± 0.4 kcal/mol)
- dimethylamine → CN(C)C1CCCC1 (barrier 47.9 ± 0.6 kcal/mol, reaction energy -19.1 ± 0.6 kcal/mol)
- boron trifluoride → FB(F)[C@H]1CCC[C@H]1F (barrier 30.4 ± 0.6 kcal/mol, reaction energy 16.5 ± 0.6 kcal/mol)
- hydrogen chloride → ClC1CCCC1 (barrier 33.8 ± 0.4 kcal/mol, reaction energy -18.7 ± 0.4 kcal/mol)
- hydrogen fluoride → FC1CCCC1 (barrier 43.6 ± 0.4 kcal/mol, reaction energy -14.0 ± 0.4 kcal/mol)
- hydrogen cyanide → N=CC1C=CCC1 (barrier 37.5 ± 0.5 kcal/mol, reaction energy -9.4 ± 0.5 kcal/mol)
- formic acid → O=COC1CCCC1 (barrier 31.8 ± 0.3 kcal/mol, reaction energy -15.7 ± 0.3 kcal/mol)